Computed reactions, easiest found (electronic energies, gas phase; products apart; machine-learned potential, ±3 kJ/mol)

product, reaction energy, barrier (kJ/mol)

CCC1(Br)OCC=C1Cl
Br.CCc1occc1Cl	23	97  (loss of hydrogen bromide)
Br.C/C=C1\OCC=C1Cl	75	117  (loss of hydrogen bromide)
C=CC(Cl)(Br)C(=O)CC	25	189
CCC1(Cl)OCC=C1Br	3	211
C=C.ClC1=C(Br)OCC1	154	295  (loss of ethylene)
CC.Clc1ccoc1Br	73	340  (loss of ethane)

C=C1/C(=N/C)CC1(C)O
C=C(NC)C(=C)C(C)=O	-61	183
C=C=C(CC(C)=O)NC	3	247
C=C(C(C)=O)/C(C)=N/C	-66	318
C.C=C1C(=O)C/C1=N\C	44	376  (loss of methane)